Calculated reaction path (electronic energies, gas phase; machine-learned potential, ±0.5 kcal/mol)

Sc1[c-][nH+][nH]c1 → N=C=C(S)C=N (ring opening)

Start (Å)
S 0.724 -2.414 -0.662
C 0.250 -0.804 -0.164
C 0.231 -0.352 1.210
N -0.194 0.901 1.071
N -0.333 1.339 -0.239
C -0.126 0.215 -0.996
H 0.953 -2.824 0.589
H -0.236 1.596 1.797
H -1.066 2.003 -0.440
H -0.242 0.265 -2.065

Saddle point (Å), 12.5 kcal/mol above the start
S 0.980 -2.305 -0.618
C 0.451 -0.736 -0.040
C 0.657 -0.163 1.222
N 0.050 0.937 1.368
N -0.494 1.352 -0.274
C -0.247 0.192 -0.833
H -0.002 -3.041 -0.081
H 0.389 1.776 1.809
H -1.234 1.949 -0.621
H -0.591 -0.035 -1.832

Product (Å), -22.0 kcal/mol from the start
S 0.930 -2.018 -0.401
C 0.237 -0.437 -0.028
C 0.461 0.073 1.176
N 0.539 0.476 2.316
N -0.877 1.529 -0.822
C -0.492 0.333 -1.041
H -0.131 -2.769 -0.076
H 1.334 1.048 2.580
H -1.375 1.893 -1.630
H -0.665 -0.205 -1.974

Changing bonds at start, saddle and product (Å; atoms numbered as listed): N4–N5 1.39, 1.78, 3.60


C=NOC(C)(N=C)C(=S)C=S → C=N/C(C)=C(\C=S)SCN=O ([3,3] sigmatropic shift)

Start (Å)
C 1.852 1.305 -1.822
N 1.037 1.040 -0.884
O 0.634 -0.304 -0.954
C -0.165 -0.620 0.186
C -0.350 -2.125 0.120
N -1.485 -0.021 0.193
C -1.907 0.563 -0.849
C 0.603 -0.179 1.453
S 1.972 -0.926 1.896
C 0.036 0.939 2.235
S 0.913 2.050 3.020
H 2.220 2.319 -1.862
H 2.170 0.561 -2.544
H -0.864 -2.371 -0.807
H 0.620 -2.613 0.151
H -0.954 -2.455 0.961
H -1.319 0.675 -1.757
H -2.911 0.972 -0.832
H -1.046 0.999 2.224

Saddle point (Å), 30.3 kcal/mol above the start
C 2.430 0.466 -0.941
N 1.356 1.230 -1.018
O 0.253 0.528 -1.194
C -0.436 -0.587 0.184
C -0.145 -1.932 -0.406
N -1.794 -0.315 0.211
C -2.379 0.575 -0.475
C 0.377 -0.003 1.221
S 2.000 -0.328 1.261
C -0.194 1.131 1.958
S 0.629 2.424 2.479
H 3.371 0.988 -0.831
H 2.417 -0.556 -1.300
H -0.542 -1.975 -1.417
H 0.920 -2.131 -0.409
H -0.652 -2.683 0.202
H -1.844 1.218 -1.167
H -3.450 0.685 -0.349
H -1.267 1.074 2.120

Product (Å), 2.3 kcal/mol from the start
C 2.265 0.325 -0.909
N 1.665 1.624 -1.292
O 0.559 1.483 -1.768
C -0.473 -0.751 0.485
C 0.024 -2.005 -0.149
N -1.868 -0.677 0.528
C -2.461 0.178 -0.201
C 0.312 0.231 1.020
S 2.072 0.170 0.880
C -0.272 1.335 1.764
S 0.494 2.664 2.303
H 3.338 0.380 -1.083
H 1.796 -0.485 -1.464
H -0.091 -1.940 -1.234
H 1.067 -2.184 0.092
H -0.587 -2.839 0.192
H -1.923 0.853 -0.869
H -3.541 0.239 -0.155
H -1.326 1.211 1.993

Changing bonds at start, saddle and product (Å; atoms numbered as listed): O3–C4 1.43, 1.90, 3.34; C1–S9 4.34, 2.38, 1.81


CN1CCC1=C=O → C=[N+]1CC/C1=C\[O-] ([1,4] hydrogen shift)

Start (Å)
C 1.657 0.474 0.257
N 0.339 0.610 -0.327
C -0.095 -0.461 -1.262
C -1.484 -0.489 -0.585
C -0.797 0.298 0.509
C -1.017 0.504 1.785
O -1.233 0.694 2.923
H 1.803 -0.508 0.723
H 1.803 1.246 1.011
H 2.405 0.616 -0.522
H -0.040 -0.181 -2.311
H 0.451 -1.394 -1.089
H -2.237 0.087 -1.118
H -1.873 -1.466 -0.319

Saddle point (Å), 37.6 kcal/mol above the start
C 1.563 0.675 0.263
N 0.376 0.553 -0.403
C -0.115 -0.461 -1.353
C -1.496 -0.356 -0.647
C -0.748 0.486 0.393
C -0.370 0.044 1.723
O -0.839 -0.033 2.811
H 0.985 -0.067 1.423
H 1.714 1.623 0.760
H 2.441 0.259 -0.217
H -0.044 -0.171 -2.398
H 0.374 -1.423 -1.185
H -2.248 0.192 -1.209
H -1.910 -1.293 -0.288

Product (Å), 1.6 kcal/mol from the start
C 1.853 0.599 -0.235
N 0.622 0.144 -0.256
C -0.088 -0.527 -1.369
C -1.336 -0.625 -0.456
C -0.473 0.059 0.563
C -0.608 0.505 1.896
O -1.637 0.396 2.559
H 0.295 0.974 2.332
H 2.231 1.073 0.654
H 2.448 0.477 -1.123
H -0.174 0.124 -2.234
H 0.390 -1.467 -1.634
H -2.198 -0.060 -0.807
H -1.644 -1.642 -0.216

Changing bonds at start, saddle and product (Å; atoms numbered as listed): C1–H8 1.10, 1.49, 3.03; C6–H8 3.18, 1.39, 1.11